Loss of hydrogen sulfide, calculated (gas phase, electronic energies; closed-shell steps only; from a machine-learned potential)

(barrier; kJ/mol)
C/C(=C/CO)N(C)S → C=N/C(C)=C\CO.S: 202 ± 9
C[C@@H]1O[C@H]2C[C@@](N)(S)[C@@H]12 → C[C@@H]1O[C@H]2CC(=N)[C@@H]12.S: 174 ± 3
C=C[C@@H](C=O)O[C@H](N)S → C=CC(C=O)OC=N.S: 170 ± 3
CC(C)=C1SCCC1S → CC(C)=C1C=CCS1.S: 261 ± 9
C/C=C(\F)C(C)(C)S → C=CC(F)=C(C)C.S: 269 ± 9
C/C=C(\F)C(C)(C)S → C=C(C)/C(F)=C/C.S: 256 ± 9